Reactions found by calculation (gas phase, electronic energies; products apart, ions in contact; closed-shell steps only; machine-learned potential)

reactant: Cl/[C:1](C[CH:2]=[O:3])=[O+]/[BH3-:4]
product: Cl[C:1]1(O[BH2:4])C[CH2:2][O:3]1
bonds: broken B4-H5; formed C1-O3, C2-H5
barrier: 23.5 ± 0.5 kcal/mol
reaction energy: -26.5 ± 0.5 kcal/mol

reactant: O=[CH:2][CH2:1]/C(Cl)=[O+]\[BH3-:3]
product: ClC(O[BH2:3])=[CH2:1].O=[CH2:2]
bonds: broken C1-C2, B3-H4; formed C2-H4
barrier: 24.8 ± 0.5 kcal/mol
reaction energy: -5.6 ± 0.5 kcal/mol

reactant: O=C[CH2:1]/[C:2](=[O+:3]\[BH3-:5])[Cl:4]
product: O=C[CH:1]=[C:2]=[O:3].[BH3:5].[ClH:4]
bonds: broken C1-H6, C2-Cl4, O3-B5; formed Cl4-H6
barrier: 55.4 ± 0.5 kcal/mol
reaction energy: 30.5 ± 0.5 kcal/mol


reactant: NC[C@:1]1(Cl)[O:2][C@@H:3](Cl)[C@:4]1(F)Cl
product: Cl[CH:3]=[O:2].NC/[C:1](Cl)=[C:4](/F)Cl
bonds: broken C1-O2, C3-C4
barrier: 62.3 ± 0.7 kcal/mol
reaction energy: 8.5 ± 0.7 kcal/mol

reactant: NC[C@:1]1(Cl)[O:2][C@@H:3](Cl)[C@:4]1(F)Cl
product: F/[C:4](Cl)=[CH:3]\Cl.NC[C:1](Cl)=[O:2]
bonds: broken C1-C4, O2-C3
barrier: 65.2 ± 2.2 kcal/mol
reaction energy: 3.8 ± 0.7 kcal/mol

reactant: NC[C@:1]1(Cl)[O:2][C@@H](Cl)[C@:3]1(F)[Cl:4]
product: NC[C:1](Cl)([C@@:3]1(F)[C@H](Cl)[O:2]1)[Cl:4]
bonds: broken C1-O2, C3-Cl4; formed C1-Cl4, O2-C3
barrier: 67.4 ± 0.7 kcal/mol
reaction energy: 5.9 ± 0.7 kcal/mol

reactant: NC[C@@:1]1([Cl:2])[C@@](F)(Cl)[C@H:4](Cl)[O:3]1
product: NC[C:1](C(F)(Cl)[CH:4](Cl)[Cl:2])=[O:3]
bonds: broken C1-Cl2, O3-C4; formed Cl2-C4
barrier: 68.5 ± 0.7 kcal/mol
reaction energy: -10.7 ± 0.7 kcal/mol

reactant: NC[C@]1(Cl)O[C@@H:1](Cl)[C@:2]1(F)[Cl:3]
product: NCC1(Cl)O[C:1](Cl)=[C:2]1F.[ClH:3]
bonds: broken C1-H4, C2-Cl3; formed Cl3-H4
barrier: 77.6 ± 0.7 kcal/mol
reaction energy: 32.1 ± 0.7 kcal/mol


reactant: O=C(O)[C:1]12OC=[C:2]1S2
product: [O-]/C(O)=[C:1]1/OC=[C:2]=[S+]1
bonds: broken C1-C2
barrier: 6.0 ± 0.6 kcal/mol
reaction energy: -45.1 ± 0.6 kcal/mol

reactant: O=C(O)[C:1]12SC1=C[O:2]2
product: O=C(O)[C:1]1=C(C=[O:2])S1
bonds: broken C1-O2
barrier: 9.5 ± 0.6 kcal/mol
reaction energy: -43.6 ± 0.6 kcal/mol

reactant: O=C(O)[C:1]12S[C:4]1=[CH:3][O:2]2
product: O=C(O)[C:1](S[C:4]#[CH:3])=[O:2]
bonds: broken C1-C4, O2-C3
barrier: 15.1 ± 0.6 kcal/mol
reaction energy: -60.4 ± 0.6 kcal/mol


reactant: CCPN(S)[CH:1]([CH3:2])[Br:3]
product: CCPN(S)[CH:1]=[CH2:2].[BrH:3]
bonds: broken C1-Br3, C2-H4; formed Br3-H4
barrier: 27.1 ± 0.6 kcal/mol
reaction energy: 20.9 ± 0.6 kcal/mol

reactant: CC[PH:1][N:2](S)[CH:3](C)[Br:4]
product: C/[CH:3]=[N:2]\S.CC[PH:1][Br:4]
bonds: broken P1-N2, C3-Br4; formed P1-Br4
barrier: 36.3 ± 0.6 kcal/mol
reaction energy: 7.5 ± 0.6 kcal/mol

reactant: CC(Br)N(S)[PH:3][CH2:2][CH3:1]
product: CC(Br)N(S)[PH2:3].[CH2:1]=[CH2:2]
bonds: broken C1-H4, C2-P3; formed P3-H4
barrier: 59.9 ± 0.6 kcal/mol
reaction energy: 30.3 ± 0.6 kcal/mol

reactant: CC(Br)[N:3](S)[PH:2][CH2:1]C
product: CC(Br)[NH:3]S.C[CH:1]=[PH:2]
bonds: broken C1-H4, P2-N3; formed N3-H4
barrier: 66.8 ± 0.6 kcal/mol
reaction energy: 27.2 ± 0.6 kcal/mol

reactant: CCP[N:1](S)[CH:2]([CH3:3])[Br:4]
product: CCP[NH+:1](S)[CH:2]=[CH2:3].[Br-:4]
bonds: broken C2-Br4, C3-H5; formed N1-H5
barrier: 80.9 ± 0.6 kcal/mol
reaction energy: 41.3 ± 0.6 kcal/mol


reactant: O=C1C[NH:1][O:2][C:3](=S)C1
product: O=C1C[NH+:1]([O-:2])[C:3](=S)C1
bonds: broken O2-C3; formed N1-C3
barrier: 29.2 ± 0.6 kcal/mol
reaction energy: 24.4 ± 0.6 kcal/mol

reactant: O=C1C[NH:1]O[C:2](=[S:3])C1
product: O=C1C[N:1]2O[C:2]2([SH:3])C1
bonds: broken N1-H4; formed N1-C2, S3-H4
barrier: 47.2 ± 0.6 kcal/mol
reaction energy: 8.4 ± 0.6 kcal/mol

reactant: O=C1CNOC(=[S:1])[CH2:2]1
product: O=C1CNOC([SH:1])=[CH:2]1
bonds: broken C2-H3; formed S1-H3
barrier: 53.4 ± 0.6 kcal/mol
reaction energy: 4.1 ± 0.6 kcal/mol

reactant: S=C1C[C:2](=[O:1])C[NH:3]O1
product: S=C1C[C:2]2([OH:1])C[N:3]2O1
bonds: broken N3-H4; formed O1-H4, C2-N3
barrier: 69.9 ± 0.6 kcal/mol
reaction energy: 17.9 ± 0.6 kcal/mol


reactant: C=[C:1]=N/C=C(/CNC)[CH2:2][CH3:3]
product: C=[C:1](/N=C\C(CNC)=[CH2:2])[CH3:3]
bonds: broken C2-C3; formed C1-C3
barrier: 65.0 ± 0.7 kcal/mol
reaction energy: -5.4 ± 0.7 kcal/mol

reactant: C=[C:1]=N/C=[C:2](/CNC)C[CH3:3]
product: C=[C:1]1N=C[CH:2](CNC)C[CH2:3]1
bonds: broken C3-H4; formed C1-C3, C2-H4
barrier: 86.1 ± 0.7 kcal/mol
reaction energy: -25.7 ± 0.7 kcal/mol

reactant: C=[C:1]=N/C=[C:2](\CC)CN[CH3:3]
product: C=[C:1]1N=C[CH:2](CC)CN[CH2:3]1
bonds: broken C3-H4; formed C1-C3, C2-H4
barrier: 87.9 ± 0.7 kcal/mol
reaction energy: -21.9 ± 0.7 kcal/mol